[1,5] hydrogen shift, calculated barrier and reaction energy (gas phase, electronic energies; closed-shell steps only)

(barrier, reaction energy; kJ/mol)
- CCC(=S)C(C)=C=N → CC/C(S)=C(\C)C#N: 85 ± 2, -78 ± 2
- CC1C=C(O)C(F)=C1Cl → CC1=C(Cl)C(F)=C(O)C1: 149 ± 3, -4 ± 3
- C#C/C(C)=C(\N)C(N)=O → C#CC(=C)/C(N)=C(/N)O: 173 ± 3, 112 ± 3
- CSC1CC=NC(C)=N1 → CSC1C=CN=C(C)N1: 209 ± 3, -20 ± 3
- CCC(=S)C(C)=C=N → CC/C(S)=C(/C)C#N: 237 ± 2, -81 ± 2
- CCC(C)=C=C=C(C)Cl → C=C(Cl)C#CC(C)CC: 272 ± 3, -14 ± 3
- C/C=N/C(C)=C(/F)S → C=C/N=C(/C)C(F)S: 277 ± 2, 23 ± 2
- C/C(Cl)=C1\BC(C)CC=N1 → C[C@H]1BC([C@H](C)Cl)=NC=C1: 286 ± 3, 10 ± 3
- C=C1SC(P)=C(C)C1=O → CC1=[S+]C(=P)C(C)=C1[O-]: 288 ± 3, 65 ± 9
- CC1=C(C)C(F)CC1=N → CC1=C(N)CC(F)=C1C: 362 ± 3, 40 ± 3